Calculated reactions, lowest barriers found (gas phase, electronic energies; relative to separate molecules; products apart, ions in contact; closed-shell steps only; from a machine-learned potential)

# CCN(C)[C@H](C)[C@@H](C)O
* C=CC(C)O.CCNC, barrier 317 ± 3 kJ/mol; ΔE 96 ± 3 kJ/mol
* CC=O.CCN(C)CC, barrier 390 ± 3 kJ/mol; ΔE 72 ± 3 kJ/mol
# C/C(S)=C1\CNSC1
* C=C(CNS)C(C)=S, barrier 177 ± 2 kJ/mol; ΔE 66 ± 2 kJ/mol
* CC(=S)C1=CSNC1.[H][H], barrier 212 ± 2 kJ/mol; ΔE 108 ± 2 kJ/mol
* C=C(S)C(=C)CNS, barrier 221 ± 2 kJ/mol; ΔE 78 ± 2 kJ/mol
* C/C(S)=C(/C=S)CN, barrier 281 ± 3 kJ/mol; ΔE 8 ± 2 kJ/mol
* C/C(S)=C(\C=N)CS, barrier 310 ± 2 kJ/mol; ΔE -7 ± 2 kJ/mol
# CO/C=C(\C)C(=S)Br
* COC1SC(Br)=C1C, barrier 96 ± 2 kJ/mol; ΔE 38 ± 2 kJ/mol
* C/C(=C(/S)Br)C1CO1, barrier 248 ± 2 kJ/mol; ΔE 68 ± 2 kJ/mol
* C/C(=C(\S)Br)C1CO1, barrier 363 ± 2 kJ/mol; ΔE 66 ± 2 kJ/mol
# C#CSC(N)N(C)CC
* C#C[S-].CC/[N+](C)=C/N, barrier 13 ± 3 kJ/mol; ΔE 7 ± 3 kJ/mol
* CN1CCC[C]SC1N, barrier 286 ± 3 kJ/mol; ΔE 60 ± 3 kJ/mol
* C#CSC(N)NC.C=C, barrier 310 ± 3 kJ/mol; ΔE 89 ± 3 kJ/mol
# C/[S+]=C/CO[N+](=O)[O-]
* C[S+]1CC1[O-].O=[N+]=O, barrier 92 ± 2 kJ/mol; ΔE -29 ± 2 kJ/mol
* C[S+]1CC1O[N+](=O)[O-], barrier 92 ± 2 kJ/mol; ΔE -29 ± 2 kJ/mol
* CS/C=C/O.O=[N+]=O, barrier 195 ± 2 kJ/mol; ΔE -51 ± 9 kJ/mol
* CS[C]CO.O=[N+]=O, barrier 221 ± 2 kJ/mol; ΔE 193 ± 2 kJ/mol
# C/N=C1\CC1C.CNC1C=CC1
* C=N[C@]1([C@@H]2CC[C@@H]2NC)C[C@H]1C, barrier 154 ± 4 kJ/mol; ΔE -154 ± 4 kJ/mol
# CCCC(F)NCCO
* CC/C=C/NCCO.F, barrier 176 ± 3 kJ/mol; ΔE 72 ± 3 kJ/mol
* CCC/C=N/CCO.F, barrier 180 ± 3 kJ/mol; ΔE 54 ± 3 kJ/mol
* C=O.CCCC(F)NC, barrier 401 ± 3 kJ/mol; ΔE 86 ± 3 kJ/mol
* CCC.OCC/N=C/F, barrier 452 ± 3 kJ/mol; ΔE 87 ± 3 kJ/mol
# CNC(=O)SCC(C)N
* CN[C@]1(O)N[C@@H](C)CS1, barrier 201 ± 3 kJ/mol; ΔE 57 ± 3 kJ/mol
* C/N=C(/O)SCC(C)N, barrier 205 ± 3 kJ/mol; ΔE 69 ± 3 kJ/mol
* CC(N)CS.CN=C=O, barrier 224 ± 3 kJ/mol; ΔE 87 ± 3 kJ/mol
* C=C(C)N.CNC(O)=S, barrier 234 ± 3 kJ/mol; ΔE 81 ± 3 kJ/mol
* C/C=C\SC(=O)NC.N, barrier 263 ± 3 kJ/mol; ΔE 65 ± 3 kJ/mol
* C=C(C)N.CNC(=O)S, barrier 288 ± 3 kJ/mol; ΔE 80 ± 3 kJ/mol
* C.CNC(=O)SCC=N, barrier 368 ± 9 kJ/mol; ΔE 70 ± 3 kJ/mol
* CC=N.CNC(=O)SC, barrier 422 ± 3 kJ/mol; ΔE 80 ± 3 kJ/mol